Loss of formaldehyde: 21 computed examples (electronic energies, gas phase; products apart; closed-shell steps only)

barrier, reaction energy in kcal/mol
C=CC(OC)OC>>C/C=C\OC.C=O  48.5 ± 0.3  12.8 ± 0.3
N[SiH2]CCCO>>C=O.CC[SiH2]N  94.8 ± 0.5  21.1 ± 0.4
N#C[SiH2]CCO>>C=O.C[SiH2]C#N  92.4 ± 0.4  16.9 ± 0.4
C/C(N)=C(\CO)SS>>C/C(N)=C/SS.C=O  64.7 ± 0.6  19.1 ± 0.6
CC/C(F)=C/C(C#N)OC>>C=O.CCC(F)/C=C\C#N  52.2 ± 0.7  7.6 ± 0.7
NC(=O)[SiH2]CCO>>C=O.C[SiH2]C(N)=O  91.8 ± 0.5  18.3 ± 0.5
COCC[SiH2]OC>>C=O.COCC[SiH3]  78.2 ± 0.5  48.1 ± 0.5
CO[SiH2]C[Si](C)(C)C>>C=O.C[Si](C)(C)C[SiH3]  80.4 ± 0.6  49.1 ± 0.6
COC(C)(C#N)C1[SiH2][SiH2]1>>C=O.CC(=C=N)C1[SiH2][SiH2]1  58.6 ± 0.6  35.9 ± 0.6
CCC1=COC(OC)C1(C)C>>C=O.CCC1=COCC1(C)C  90.3 ± 2.0  18.2 ± 0.4
CC/C(F)=C/C(C#N)OC>>C=O.CCC(F)/C=C/C#N  50.2 ± 0.7  7.1 ± 0.7
C=C1NCCC1(O)CO>>C=O.CC1=C(O)CCN1  40.7 ± 0.6  24.9 ± 0.6
C=C(CO)C(F)(CN)OC>>C/C(CO)=C(\F)CN.C=O  61.3 ± 0.7  18.0 ± 0.7
CC(C)=C=C(CN)CO>>C=O.CC(C)=C=CCN  86.1 ± 0.7  19.8 ± 0.6
COCC[SiH2]CCO>>C=O.COCC[SiH2]C  88.0 ± 0.6  15.6 ± 0.6
COC(C)COB(C)O>>C=O.CCCOB(C)O  87.8 ± 2.1  13.9 ± 0.6
CON(C(=O)F)C(O)(O)C#N>>C=O.N#CC(O)(O)/N=C(\O)F  54.3 ± 0.8  -12.8 ± 0.8
CC/C(F)=C/C(C#N)OC>>C=O.CC/C(F)=C/C=C=N  59.7 ± 0.7  28.8 ± 0.7
C#C/N=C(\C#C)OC>>C#CN=C=C=C.C=O  64.3 ± 0.6  32.6 ± 0.6
O=C(Cl)COCO>>C=O.O=C(Cl)CO  50.9 ± 0.5  16.3 ± 0.5
CC(C)=C=C(CN)CO>>C=O.CC(C)C#CCN  45.5 ± 0.6  21.1 ± 0.6